Calculated reactions, lowest barriers found (gas phase, no zero-point energy; reactants and products apart; closed-shell steps only)

reactant: C=C(CN)CCCO
product: CC1(CN)CCCO1
barrier: 51.5 ± 0.6 kcal/mol
reaction energy: -14.5 ± 0.6 kcal/mol

reactant: C=C(CN)CCCO
product: C=CCC(=C)CN.O
barrier: 71.8 ± 0.6 kcal/mol
reaction energy: 12.3 ± 0.6 kcal/mol

reactant: C=C(CN)CCCO
product: NCC1CCCOC1
barrier: 73.1 ± 0.6 kcal/mol
reaction energy: -10.7 ± 0.6 kcal/mol

reactant: C=C(CN)CCCO
product: C=CC(=C)CN.CO
barrier: 89.3 ± 0.6 kcal/mol
reaction energy: 24.0 ± 0.6 kcal/mol

reactant: C=C(CN)CCCO
product: NCC1(O)CCCC1
barrier: 90.8 ± 2.1 kcal/mol
reaction energy: -21.3 ± 0.6 kcal/mol

reactant: C=C(CN)CCCO
product: C=C(CC)CN.C=O
barrier: 91.1 ± 0.6 kcal/mol
reaction energy: 19.3 ± 0.6 kcal/mol

* * *

reactant: C#CCCCS.NN1C(F)=C1F
product: NN1[C@H](F)[C@@]1(F)C=C=CCCS
barrier: 23.6 ± 0.8 kcal/mol
reaction energy: -76.7 ± 0.8 kcal/mol

* * *

reactant: C1=NCC2=CC1SNC2
product: C=C1C=CC=NC1.N=S
barrier: 12.7 ± 0.6 kcal/mol
reaction energy: 12.0 ± 2.1 kcal/mol

reactant: C1=NCC2=CC1SNC2
product: C#N.C=C1C=CSNC1
barrier: 35.9 ± 0.7 kcal/mol
reaction energy: -17.4 ± 0.6 kcal/mol

reactant: C1=NCC2=CC1SNC2
product: C1=N[C@H]2[C@H]3SNC[C@@H]1[C@@H]23
barrier: 48.4 ± 0.7 kcal/mol
reaction energy: -25.9 ± 0.6 kcal/mol

* * *

reactant: C=CC1(N=C=O)CN1
product: C=CC1=NC(=O)NC1
barrier: 36.0 ± 0.6 kcal/mol
reaction energy: -32.9 ± 0.6 kcal/mol

reactant: C=CC1(N=C=O)CN1
product: C=C/C(C=N)=N/C=O
barrier: 58.1 ± 0.6 kcal/mol
reaction energy: -0.3 ± 0.6 kcal/mol

reactant: C=CC1(N=C=O)CN1
product: C=C=C(CN)N=C=O
barrier: 70.0 ± 0.6 kcal/mol
reaction energy: 2.1 ± 0.6 kcal/mol

* * *

reactant: C/N=C(\CO)N(C)CS
product: CN/C(CO)=[N+](/C)C[S-]
barrier: 11.7 ± 0.6 kcal/mol
reaction energy: 9.6 ± 0.6 kcal/mol

reactant: C/N=C(\CO)N(C)CS
product: C/N=C(\CO)[NH+](C)C[S-]
barrier: 39.6 ± 0.6 kcal/mol
reaction energy: 17.1 ± 0.6 kcal/mol

* * *

reactant: CC1C=C1O.CSC(F)CCl
product: CC1CC1=O.CSC(F)CCl
barrier: 44.5 ± 0.8 kcal/mol
reaction energy: -22.0 ± 0.8 kcal/mol

* * *

reactant: C[C@H]1O[C@H](NN)[C@@H]2N[C@H]1O2
product: C[C@H](C=O)O[C@@H](C=N)NN
barrier: 37.7 ± 0.7 kcal/mol
reaction energy: -6.5 ± 0.7 kcal/mol

reactant: C[C@H]1O[C@H](NN)[C@@H]2N[C@H]1O2
product: C[C@@H](O)[C@H]1N[C@@H](/C=N/N)O1
barrier: 51.9 ± 0.8 kcal/mol
reaction energy: -1.6 ± 0.7 kcal/mol

* * *

reactant: C=CO/N=C\S.CO[C]C(=N)N
product: C=CO/N=C(\S)C(OC)C(=N)N
barrier: 9.7 ± 0.8 kcal/mol
reaction energy: -73.8 ± 0.8 kcal/mol

* * *

reactant: BN(C)CCl.CC1=C(C=O)S1
product: CC1/C(=C\[O-])[S+]1BN(C)CCl
barrier: 19.6 ± 0.8 kcal/mol
reaction energy: -15.4 ± 0.8 kcal/mol

reactant: BN(C)CCl.CC1=C(C=O)S1
product: C/C(S)=C1\OC1BN(C)CCl
barrier: 53.3 ± 0.8 kcal/mol
reaction energy: -28.6 ± 0.8 kcal/mol

reactant: BN(C)CCl.CC1=C(C=O)S1
product: BN(CCl)C/C(C=O)=C(\C)S
barrier: 65.3 ± 0.8 kcal/mol
reaction energy: -51.4 ± 0.8 kcal/mol

* * *

reactant: BOC1C=CC1.N=C(F)C1=CC1
product: BOC1=C[C@H]([C@@H]2C[C@H]2C(=N)F)C1
barrier: 19.5 ± 0.9 kcal/mol
reaction energy: -56.6 ± 0.8 kcal/mol

* * *

reactant: CC(S)C(N)N.COC1(S)CO1
product: CO.C[C@H](S)[C@H](N)N[C@]1(S)CO1
barrier: 91.4 ± 0.8 kcal/mol
reaction energy: 1.7 ± 0.8 kcal/mol

* * *

reactant: CCC(C)(F)N=C=N
product: CC/C(C)=N/C(=N)F
barrier: 48.0 ± 0.6 kcal/mol
reaction energy: -0.1 ± 0.6 kcal/mol

reactant: CCC(C)(F)N=C=N
product: CC/C(C)=N/C#N.F
barrier: 51.5 ± 0.6 kcal/mol
reaction energy: 7.1 ± 0.6 kcal/mol

reactant: CCC(C)(F)N=C=N
product: CC/C(C)=N\C#N.F
barrier: 52.3 ± 0.6 kcal/mol
reaction energy: 7.4 ± 0.6 kcal/mol

reactant: CCC(C)(F)N=C=N
product: C=C(F)CC.N#CN
barrier: 53.6 ± 0.6 kcal/mol
reaction energy: 21.1 ± 0.6 kcal/mol

reactant: CCC(C)(F)N=C=N
product: C/C=C(/C)F.N#CN
barrier: 54.0 ± 0.6 kcal/mol
reaction energy: 19.1 ± 0.6 kcal/mol

reactant: CCC(C)(F)N=C=N
product: C=C(CC)N=C=N.F
barrier: 56.5 ± 0.6 kcal/mol
reaction energy: 18.5 ± 0.6 kcal/mol

reactant: CCC(C)(F)N=C=N
product: C/C=C(\C)N=C=N.F
barrier: 57.7 ± 0.6 kcal/mol
reaction energy: 17.2 ± 0.6 kcal/mol

reactant: CCC(C)(F)N=C=N
product: C/C(F)=N/C=N.C=C
barrier: 64.3 ± 0.6 kcal/mol
reaction energy: 30.0 ± 0.6 kcal/mol

reactant: CCC(C)(F)N=C=N
product: C/C(F)=N\C#N.CC
barrier: 88.4 ± 0.6 kcal/mol
reaction energy: 15.4 ± 0.6 kcal/mol

reactant: CCC(C)(F)N=C=N
product: C.CC/C(F)=N/C#N
barrier: 89.5 ± 0.6 kcal/mol
reaction energy: 12.7 ± 0.6 kcal/mol